Calculated reactions (electronic energies, gas phase; ±0.8 kcal/mol)

CS(=O)(=O)c1cc[c:1](CF)[nH:2]1 → CS(=O)(=O)C1=[N:2][CH:1](CF)C=C1 ([1,5] hydrogen shift): broken N2-H3; formed C1-H3; activation energy 51.8 kcal/mol   ΔE = 17.9 kcal/mol

CS(=O)(=O)[c:1]1ccc([CH2:2]F)[nH]1 → CS(=O)(=O)[CH:1]1C=C/C(=[CH:2]\F)N1 ([1,5] hydrogen shift): broken C2-H3; formed C1-H3; activation energy 90.9 kcal/mol   ΔE = 21.4 kcal/mol